Calculated reactions, lowest barriers found (gas phase, electronic energies; products apart; closed-shell steps only)

{
  "reactant": "CO[C@@]1(C)CB[C@H]1C",
  "reactions_kcal_mol": [
    {
      "product": "C/C=C(\\C)CBOC",
      "barrier": 9.0,
      "reaction_energy": -47.2,
      "error": 0.6
    },
    {
      "product": "BCC(C)(C=C)OC",
      "barrier": 17.7,
      "reaction_energy": 6.1,
      "error": 0.6
    },
    {
      "product": "B[C@H]1[C@@H](C)[C@@]1(C)OC",
      "barrier": 51.3,
      "reaction_energy": 5.4,
      "error": 0.6
    }
  ]
}

* * *

{
  "reactant": "CCC(NC)=C(O)O",
  "reactions_kcal_mol": [
    {
      "product": "CCC(=C=O)NC.O",
      "barrier": 52.1,
      "reaction_energy": 20.9,
      "error": 0.6,
      "type": "loss of water"
    },
    {
      "product": "C.CCC(=N)C(=O)O",
      "barrier": 64.3,
      "reaction_energy": -16.1,
      "error": 0.6,
      "type": "loss of methane"
    }
  ]
}

* * *

{
  "reactant": "NC(CO)C1CCC1",
  "reactions_kcal_mol": [
    {
      "product": "N.O/C=C/C1CCC1",
      "barrier": 78.5,
      "reaction_energy": 14.4,
      "error": 0.6,
      "type": "loss of ammonia"
    },
    {
      "product": "N.OCC=C1CCC1",
      "barrier": 81.9,
      "reaction_energy": 18.6,
      "error": 0.6,
      "type": "loss of ammonia"
    },
    {
      "product": "C=O.NCC1CCC1",
      "barrier": 94.3,
      "reaction_energy": 23.7,
      "error": 0.6,
      "type": "loss of formaldehyde"
    },
    {
      "product": "C[C@@H]1CCOC[C@H]1N",
      "barrier": 95.0,
      "reaction_energy": -15.3,
      "error": 2.1
    },
    {
      "product": "CO.NC=C1CCC1",
      "barrier": 118.5,
      "reaction_energy": 26.8,
      "error": 0.6,
      "type": "loss of methanol"
    }
  ]
}